Hydrogen shift, calculated barrier (gas phase, electronic energies; closed-shell steps only; machine-learned potential, ±0.7 kcal/mol)

(barrier; kcal/mol)
C#CC1=CNC(SC)=CN1C | C#CC1=CN=C(SC)[CH-][NH+]1C | 46.6
CC1=CCC(C)=NPO1 | CC1=N[P-][O+]=C(C)CC1 | 47.6
O=C1CCNCC1 | [O-]C1=CC[NH2+]CC1 | 58.9
CNC1(C(C)=O)BN(C)C1 | CNC1(C(C)=O)[BH2-][N+](C)=C1 | 62.0
CC1=C(C[SiH3])SC(Cl)C1 | CC1=C(C[SiH3])[SH+]C(Cl)[CH-]1 | 64.6
F[C@H]1S[C@H](C(=S)Cl)[C@@H]1Br | FC1[SH+]C(C(=S)Cl)[C-]1Br | 77.8